Calculated reactions, lowest barriers found (gas phase, no zero-point energy; products apart; closed-shell steps only)

Start: NC1(C#CO)CC1(O)O

| product | reaction energy (kcal/mol) | barrier (kcal/mol) |
|---|---|---|
| NC(=C=CO)CC(=O)O | -48.6 ± 0.6 | 19.3 ± 0.6 |
| [NH3+]C1(C#C[O-])CC1(O)O | 10.2 ± 0.6 | 37.8 ± 0.6 |
| CC(N)(C#CO)C(=O)O | -34.2 ± 0.6 | 46.0 ± 0.6 |
| CC(O)(O)C(=N)C#CO | -21.3 ± 0.6 | 47.1 ± 0.6 |
| NC1=C=C(O)CC1(O)O | -25.3 ± 0.7 | 48.7 ± 0.6 |
| OC1=[C-]C2(CC2(O)O)[NH2+]1 | 45.5 ± 0.6 | 49.1 ± 0.6 |
| NC1(C#CO)CC1=O.O | 22.2 ± 0.6 | 50.4 ± 0.7 |


Start: C=N[C@H](O)[C@H]1NN1C

| product | reaction energy (kcal/mol) | barrier (kcal/mol) |
|---|---|---|
| CN(C=N)C/N=C/O | -47.1 ± 0.6 | 49.4 ± 0.6 |
| C=NC(O)N/C=N/C | -36.9 ± 0.6 | 53.0 ± 2.1 |
| C/N=C\NC/N=C/O | -42.4 ± 0.6 | 55.9 ± 2.1 |
| C=NC(O)/C=[NH+]/[N-]C | 6.0 ± 0.6 | 58.5 ± 0.6 |
| C=NC=O.CN1CN1 | 16.6 ± 0.6 | 81.7 ± 0.6 |
| C=N/C(O)=C\N(C)N | -4.3 ± 0.6 | 82.1 ± 0.6 |


Start: CC1(C)C=CC=C1

| product | reaction energy (kcal/mol) | barrier (kcal/mol) |
|---|---|---|
| CC1=CC=CC1C | -2.1 ± 0.3 | 42.9 ± 0.3 |
| C[C@]12CC=C[C@H]1C2 | 9.0 ± 0.3 | 73.1 ± 0.3 |


Start: C=C1C=NC1C

| product | reaction energy (kcal/mol) | barrier (kcal/mol) |
|---|---|---|
| C=C=C/N=C/C | 6.0 ± 0.4 | 37.9 ± 0.4 |
| [C-]#[N+]C(C)C=C | -5.7 ± 0.4 | 80.3 ± 0.4 |
| CC1=CN=C1C | 26.1 ± 0.4 | 88.5 ± 0.5 |


Start: C/C(=C\Br)C(=C=N)OCCl

| product | reaction energy (kcal/mol) | barrier (kcal/mol) |
|---|---|---|
| CC1=C(OCCl)C(=N)C1Br | -11.8 ± 0.7 | 29.4 ± 0.7 |
| C/C(CBr)=C(/C#N)OCCl | -25.8 ± 0.7 | 38.0 ± 0.7 |
| C/C(C#CN)=C\Br.O=CCl | 8.6 ± 0.7 | 54.0 ± 0.7 |
| CC(=C=C=N)CBr.O=CCl | 9.1 ± 0.7 | 57.7 ± 0.7 |
| C/C(=C\Br)C1(OCCl)C=N1 | 10.5 ± 0.7 | 66.1 ± 0.7 |


Start: CCC1=CCC(O)OC1

| product | reaction energy (kcal/mol) | barrier (kcal/mol) |
|---|---|---|
| CC/C(=C/CC=O)CO | 12.4 ± 0.4 | 47.4 ± 0.4 |
| C=CC(CC)COC=O | 0.0 ± 0.4 | 59.6 ± 0.4 |
| CC[C@]12CC[C@H](OC1)O2 | -3.4 ± 0.4 | 71.7 ± 0.4 |
| CC/C(=C/C=C/O)CO | 15.3 ± 0.4 | 74.6 ± 0.4 |
| CC[C@]12CC[C@@]1(O)OC2 | 21.5 ± 0.4 | 83.5 ± 2.0 |
| C/C=C(/CC)COC=O | -1.8 ± 0.4 | 85.8 ± 0.4 |